Lowest calculated barriers found (gas phase, no zero-point energy; closed-shell steps only; ±0.8 kcal/mol)

**NC1CN[PH](=C2N=COC2=O)C1**

| product | barrier (kcal/mol) | reaction energy (kcal/mol) |
|---|---|---|
| C[PH](NCC=N)=C1N=COC1=O | 99 | 13 |